Easiest calculated reactions found for N=C=NCCCl, by partner (gas phase, electronic energies; reactants and products apart; closed-shell steps only; machine-learned potential, ±0.03 eV)

dimethylborane: C.CBC(Cl)CN=C=N, barrier 1.62 eV, ΔE -0.09 eV
1-methoxybutadiene: COC1C=CCN(CCCl)C1=N, barrier 1.53 eV, ΔE -1.34 eV
acetic acid: CC(=O)O/C(N)=N\CCCl, barrier 0.46 eV, ΔE -0.73 eV
nitrone: C=NC.[NH+]#CN([O-])CCCl, barrier 2.67 eV, ΔE 1.48 eV
methylborane: CBC(CCl)N=C=N.[H][H], barrier 1.02 eV, ΔE 0.14 eV